Calculated reactions (gas phase, no zero-point energy; relative to separate molecules; closed-shell steps only; from a machine-learned potential)

product, barrier (kJ/mol)

**C=CN1C(C)=C2C[C@H](C)[C@H]21**
C=C/N=C(\C)C1=CC(C)C1	93 ± 3  (ring opening)
CC1=C2C[C@H](C)[C@H]2N=CC1	196 ± 9  ([1,3] shift of a group)

* * *

**C[C@H]1CO[C@@H](Cl)C1**
CC1C=COC1.Cl	157 ± 2  (loss of hydrogen chloride)
C[C@H]1COC[C@H]1Cl	281 ± 2
CC(CCl)CC=O	281 ± 2
C=C(C)CC(O)Cl	350 ± 2
CC(/C=C/Cl)CO	371 ± 2
CC(/C=C\Cl)CO	374 ± 2
C=COCC(C)Cl	436 ± 9

* * *

**C[C@]1(N)CC[C@@H]1CC=N**
C=C(C)N.C=CCC=N	272 ± 9  (retro-[2+2] cycloaddition)
C=CN.CC1(N)C=CC1	285 ± 3
CC1=C(CC=N)CC1.N	324 ± 3  (loss of ammonia)
CC(=N)CCCCC=N	367 ± 3
CCC(CC=N)C(C)=N	384 ± 3

* * *

**C=C1SC[C@H](SN)[C@H]1F**
C=C1SCC(=S)C1F.N	236 ± 3  (loss of ammonia)
C=C1C=C(SN)CS1.F	246 ± 3  (loss of hydrogen fluoride)
C=C(SN)C(F)C(C)=S	348 ± 3

* * *

**CNC[C@H]1CO[C@H](S)C1**
CNCC(CO)CC=S	156 ± 3
CNCC(C)COC=S	319 ± 3

* * *

**C=C(N)C(C)(C#N)C(=C)F**
C[C@]1(C#N)[C@@]2(N)CC[C@@]12F	233 ± 3
C=C(F)C(C)=C=N.C=C=N	275 ± 3
C=C(F)C(C)(C#N)C(C)=N	282 ± 3  ([1,3] hydrogen shift)
C#CF.C/C(N)=C(/C)C#N	316 ± 3
C#CF.C=C(N)C(C)=C=N	400 ± 3

* * *

**C=C1N=C=NN2CC12**
C=NC1C(=C)N1C#N	96 ± 2
C=C=CC/N=N/C#N	125 ± 2

* * *

**O=c1son(Cl)c1=S.SC1COC1**
OC1(SC2COC2)SON(Cl)C1=S	145 ± 4  (addition)
O=C1SON(Cl)C1SSC1COC1	155 ± 4  (addition)
O=C(SC1COC1)C(=S)N(Cl)OS	156 ± 4